Computed reactions and their energies (gas phase, no zero-point energy; closed-shell steps only; machine-learned potential, ±3 kJ/mol)

**CC(S)C1[BH2-][NH+](N)C1C**

| product | reaction energy (kJ/mol) |
|---|---|
| BN(N)[C@@H](C)C[C@H](C)S | -75 |